Calculated reactions (gas phase, electronic energies; closed-shell steps only; from a machine-learned potential)

reactant: S=CCC12CC(=S)C1=CO2
product: O=CC1=C(CC=S)CC1=S
barrier: 53 ± 3 kJ/mol

reactant: S=CCC12CC(=S)C1=CO2
product: C=CSC1OC2=C1C(=S)C2
barrier: 193 ± 3 kJ/mol


reactant: C[C@@H]1C(N=O)=CCN[C@H]1O
product: CC(C=O)/C(=C\CN)N=O
barrier: 198 ± 3 kJ/mol

reactant: C[C@@H]1C(N=O)=CCN[C@H]1O
product: CC1C=NCC=C1N=O.O
barrier: 223 ± 3 kJ/mol


reactant: CC(C)C(O)COP(=O)(O)O
product: CC(C)C(O)C[OH+]P(=O)([O-])O
barrier: 199 ± 3 kJ/mol

reactant: CC(C)C(O)COP(=O)(O)O
product: CC(C)C1COP(=O)(O)O1.O
barrier: 251 ± 3 kJ/mol

reactant: CC(C)C(O)COP(=O)(O)O
product: CCC.O=CCOP(=O)(O)O
barrier: 420 ± 3 kJ/mol

reactant: CC(C)C(O)COP(=O)(O)O
product: CC(C)C=O.COP(=O)(O)O
barrier: 473 ± 3 kJ/mol

reactant: CC(C)C(O)COP(=O)(O)O
product: CC1CO[PH](O)(O)OCC1O
barrier: 505 ± 4 kJ/mol


reactant: C#CC(C)(C)/C(=N/CN)SC
product: C.C#CC(C)(C)C(=S)/N=C\N
barrier: 275 ± 3 kJ/mol


reactant: O[C@@H]1[C@@H]2CO[C@]12O
product: C=CC(O)C(=O)O
barrier: 68 ± 1 kJ/mol

reactant: O[C@@H]1[C@@H]2CO[C@]12O
product: OC1=CCOC1O
barrier: 166 ± 1 kJ/mol

reactant: O[C@@H]1[C@@H]2CO[C@]12O
product: O=CC([C]O)CO
barrier: 208 ± 1 kJ/mol

reactant: O[C@@H]1[C@@H]2CO[C@]12O
product: O=C1[C@@H](CO)[C@H]1O
barrier: 208 ± 1 kJ/mol

reactant: O[C@@H]1[C@@H]2CO[C@]12O
product: O=C1OCCC1O
barrier: 254 ± 1 kJ/mol


reactant: C/C(N)=C/C(C)/C=C(/C)F
product: CC(=N)[C@@H]1[C@H](C)[C@@H]1[C@H](C)F
barrier: 198 ± 3 kJ/mol

reactant: C/C(N)=C/C(C)/C=C(/C)F
product: CC(=N)[C@@H]1[C@@H](C)[C@@H]1[C@H](C)F
barrier: 201 ± 3 kJ/mol

reactant: C/C(N)=C/C(C)/C=C(/C)F
product: C.CC(=N)/C=C\C=C(\C)F
barrier: 330 ± 3 kJ/mol

reactant: C/C(N)=C/C(C)/C=C(/C)F
product: CC1=C[C@@H](C)C[C@@](C)(F)N1
barrier: 356 ± 3 kJ/mol


reactant: CCPCC(O)C=S
product: CCPC[C@@H]1O[C@@H]1S
barrier: 218 ± 2 kJ/mol

reactant: CCPCC(O)C=S
product: C=S.CCP/C=C/O
barrier: 240 ± 2 kJ/mol

reactant: CCPCC(O)C=S
product: CCPC/C(O)=C\S
barrier: 270 ± 2 kJ/mol

reactant: CCPCC(O)C=S
product: CCPCC=C=S.O
barrier: 314 ± 2 kJ/mol

reactant: CCPCC(O)C=S
product: CCPC.O=CC=S
barrier: 391 ± 2 kJ/mol


reactant: CN(S)C(C)(C)C
product: C.CC(C)=[N+](C)[S-]
barrier: 246 ± 2 kJ/mol